Loss of ammonia, calculated (gas phase, electronic energies; products apart; closed-shell steps only; ±3 kJ/mol)

reaction energy in kJ/mol
- CC[C@H](N)[C@](O)(F)CO → C/C=C/C(O)(F)CO.N: 77
- C=C([C@@H](C)/C=N/N)[C@H](C)O → C=C([C@@H](C)C#N)[C@H](C)O.N: -80
- CCN(C)C(C)CNN → CCN(C)C(C)C=N.N: -52
- C[SiH2]CC(N)(O)CF → C[SiH2]CC(=O)CF.N: 43
- C[C@H](Cl)[C@@]1(N)C[C@H](Cl)C1 → C[C@H](Cl)C1=C[C@H](Cl)C1.N: 91
- C[SiH2]CC(N)(O)CF → C[SiH2]/C=C(\O)CF.N: 76
- CCCCNC(N)ON → CCCC/N=C\ON.N: 65
- CCOC(C)(C)NC(C)N → C=CNC(C)(C)OCC.N: 69
- N/C(O)=C\CP(N)COCS → N.NP(CC=C=O)COCS: 64
- C=C1CC(=N)CC1(C)N → C=C1CC(=N)CC1=C.N: 70
- C[C@H]1CCOC[C@]1(N)O → CC1CCOCC1=O.N: 50
- CC=C=C(NCN)C(C)C → C=NC(=C=CC)C(C)C.N: 61